Lowest calculated barriers found (gas phase, electronic energies; closed-shell steps only; from a machine-learned potential, ±0.6 kcal/mol)

C=C[C@H]1C=C[C@@H](c2ccccc2)C=C1

| product | reaction energy (kcal/mol) | barrier (kcal/mol) |
|---|---|---|
| C1=CC2(C=CC1c1ccccc1)CC2 | 2 | 59 |